Calculated reactions and barriers (electronic energies, gas phase; relative to the pair in contact; products in contact; ±0.3 kcal/mol)

reactant: C=[O:1].[O+]#C[CH3:2]
product: C=[OH+:1].O=C=[CH2:2]
bonds: broken C2-H3; formed O1-H3
reaction energy: 25.6 kcal/mol
barrier: 29.3 kcal/mol

reactant: O=[CH2:1].[O+]#C[CH3:2]
product: O=[CH:1][CH2:2]C#[O+].[H:3][H:4]
bonds: broken C1-H3, C2-H4; formed C1-C2, H3-H4
reaction energy: 29.7 kcal/mol
barrier: 76.4 kcal/mol

reactant: C=[O:1].[CH3:2][C:3]#[O+:4]
product: C=[O+:1][C:3](=[CH2:2])[OH:4]
bonds: broken C2-H5; formed O1-C3, O4-H5
reaction energy: 20.9 kcal/mol
barrier: 89.4 kcal/mol

reactant: C(C[C:2]#[CH:3])=[O:1].[CH3:4][C:5]#[O+:6]
product: C1=[O+:1][C:5](=[CH2:4])[O:6][C:2](=[CH2:3])C1
bonds: broken C4-H7; formed O1-C5, C2-O6, C3-H7
reaction energy: -1.3 kcal/mol
barrier: 39.0 kcal/mol

reactant: C([CH3:3])#[O+:4].O=CC[C:1]#[CH:2]
product: O=CC/[CH:1]=[CH:2]/[O+:4]=C=[CH2:3]
bonds: broken C3-H5; formed C1-H5, C2-O4
reaction energy: 23.6 kcal/mol
barrier: 45.3 kcal/mol

reactant: C[C:3]#[O+:4].O=C[CH2:1]C#[CH:2]
product: C/[CH:3]=[O+:4]/[CH:2]=C=[CH:1]C=O
bonds: broken C1-H5; formed C2-O4, H5-C3
reaction energy: 14.6 kcal/mol
barrier: 47.9 kcal/mol